Computed barriers for different R in [R]c1ccc[nH]1 with methanethiol (addition) (electronic energies, gas phase; relative to separate molecules; lowest routes found; from a machine-learned potential, ±0.6 kcal/mol)

R = 2-hydroxyethyl: CS.OCCc1ccc[nH]1 → CS[C@@H]1C=C[C@@H](CCO)N1

| R | barrier relative to R = H (kcal/mol) | reaction energy (kcal/mol) |
|---|---|---|
| methyl | -0.3 | 3.4 |
| H | 0.0 | 3.7 |
| fluoromethyl | 0.8 | 2.7 |
| acetamido | 2.2 | 3.8 |
| 2-hydroxyethyl | 2.5 | 6.5 |
| cyano | 4.7 | 7.9 |
(R = H: 39.1 kcal/mol)